Easiest reactions found, calculated (gas phase, electronic energies; reactants and products apart; closed-shell steps only; from a machine-learned potential)

Reactions of C=CC(S)(NC)C(C)(C)OC
  C=CC([S-])([NH2+]C)C(C)(C)OC   reaction energy 10.3 ± 0.8 kcal/mol; barrier 24.2 ± 0.8 kcal/mol  ([1,3] hydrogen shift)
  CN[C@@]1(C(C)(C)OC)S[C@H]1C   reaction energy -8.3 ± 0.8 kcal/mol; barrier 53.9 ± 0.8 kcal/mol
  CNC(C)C(=S)C(C)(C)OC   reaction energy -3.6 ± 0.8 kcal/mol; barrier 55.8 ± 0.8 kcal/mol
  COC(C)(C)[C@@]1(S)[C@H](C)N1C   reaction energy 8.1 ± 0.8 kcal/mol; barrier 76.3 ± 0.8 kcal/mol
Reactions of C#C[C@H]1[C@@H]2[C@@H](c3ccccc3)[C@H]12
  C#C/C=C/C=C/c1ccccc1   reaction energy -32.4 ± 0.5 kcal/mol; barrier 51.3 ± 2.1 kcal/mol
  C#CC1C=C(c2ccccc2)C1   reaction energy -19.9 ± 0.5 kcal/mol; barrier 66.8 ± 0.5 kcal/mol
Reactions of COC[C@H]1[C@@H]2[C@H](C3CC3)[C@H]12
  COC/C=C/C=C/C1CC1   reaction energy -30.0 ± 0.4 kcal/mol; barrier 42.7 ± 0.4 kcal/mol
  C=CC[C@@H]1[C@@H]2[C@@H](COC)[C@H]12   reaction energy -3.6 ± 0.4 kcal/mol; barrier 69.7 ± 2.1 kcal/mol
  C/C=C\[C@@H]1[C@@H]2[C@@H](COC)[C@H]12   reaction energy -7.8 ± 0.4 kcal/mol; barrier 77.3 ± 2.0 kcal/mol
Reactions of OC[C@H]1[C@H]2[C@@H]([SiH3])[C@@H]12
  OC[C@@H]1C[C@@H]2[SiH2][C@H]12   reaction energy -14.1 ± 0.5 kcal/mol; barrier 63.8 ± 0.5 kcal/mol
  C[C@@H]1[C@@H]2[C@H]([SiH2]O)[C@H]12   reaction energy -44.0 ± 0.5 kcal/mol; barrier 70.8 ± 0.5 kcal/mol
Reactions of NC(=O)[C@H]1[C@@H]2[C@@H](Cl)[C@@H]12
  N=C(O)[C@H]1[C@@H]2[C@@H](Cl)[C@@H]12   reaction energy 12.0 ± 0.6 kcal/mol; barrier 46.2 ± 0.6 kcal/mol  ([1,3] hydrogen shift)
  NC(=O)/C=C\C=C\Cl   reaction energy -27.2 ± 0.6 kcal/mol; barrier 55.4 ± 2.1 kcal/mol
  NC(=O)C1C=C(Cl)C1   reaction energy -18.4 ± 0.6 kcal/mol; barrier 68.6 ± 0.6 kcal/mol
  NC(O)=C1[C@@H]2C(Cl)[C@@H]12   reaction energy 34.6 ± 0.6 kcal/mol; barrier 72.0 ± 0.6 kcal/mol  ([1,3] hydrogen shift)
  ClC1[C@H]2C[C@H]12.N=C=O   reaction energy 17.6 ± 0.6 kcal/mol; barrier 85.4 ± 0.6 kcal/mol  (loss of isocyanic acid)
Reactions of C=CN1NN1.CN(N)P(C)O
  CC(NN(C)P(C)O)N1NN1   reaction energy -25.0 ± 0.8 kcal/mol; barrier 48.0 ± 0.8 kcal/mol  (addition)
Reactions of NN1C/C1=N/OOF
  F.N=[N+]1C/C1=N/O[O-]   reaction energy -22.8 ± 2.1 kcal/mol; barrier 12.9 ± 0.9 kcal/mol  (loss of hydrogen fluoride)
  NN1CC1(N=O)OF   reaction energy -42.1 ± 0.6 kcal/mol; barrier 26.7 ± 2.1 kcal/mol  ([1,3] shift of a group)
Reactions of CC#CCNC.CNC1N=CN1
  CNC/C=C(\C)CNC1N=CN1   reaction energy -33.6 ± 0.8 kcal/mol; barrier 64.4 ± 0.8 kcal/mol  (addition)
Reactions of OC[C@@H]1[C@@H]2[C@@H](CF)[C@H]12
  O[C@@H]1C=C[C@@H](CF)C1   reaction energy -43.0 ± 0.6 kcal/mol; barrier 61.0 ± 2.1 kcal/mol
  C=C1[C@@H]2[C@H](CO)[C@H]12.F   reaction energy 17.6 ± 0.6 kcal/mol; barrier 71.7 ± 0.6 kcal/mol  (loss of hydrogen fluoride)
  OC/C=C/C=C\CF   reaction energy -25.9 ± 0.6 kcal/mol; barrier 72.8 ± 2.1 kcal/mol
  C=C[C@@H]1[C@H](F)[C@@H]1CO   reaction energy -15.2 ± 0.6 kcal/mol; barrier 77.8 ± 0.6 kcal/mol
Reactions of C=C(NO)OC
  CO/C(C)=N\O   reaction energy -13.3 ± 0.4 kcal/mol; barrier 51.0 ± 0.4 kcal/mol  ([1,3] hydrogen shift)
  COC1(C)NO1   reaction energy -2.1 ± 0.4 kcal/mol; barrier 54.4 ± 0.5 kcal/mol
  C=C([N-]O)[OH+]C   reaction energy 60.1 ± 0.4 kcal/mol; barrier 63.2 ± 0.4 kcal/mol  ([1,3] hydrogen shift)
  C=C=NO.CO   reaction energy 25.4 ± 0.4 kcal/mol; barrier 70.1 ± 0.4 kcal/mol  (loss of methanol)
  C=C(O)NOC   reaction energy -0.8 ± 0.4 kcal/mol; barrier 80.3 ± 0.4 kcal/mol
Reactions of O[C@H]1[C@@H]2[C@@H](C(F)F)[C@@H]12
  O/C=C/C=C\C(F)F   reaction energy -29.9 ± 0.6 kcal/mol; barrier 41.0 ± 0.6 kcal/mol
  O=C[C@@H]1C[C@H]1C(F)F   reaction energy -32.6 ± 0.6 kcal/mol; barrier 55.6 ± 2.1 kcal/mol
  OCC1C=C1C(F)F   reaction energy 10.9 ± 0.6 kcal/mol; barrier 73.3 ± 0.6 kcal/mol
Reactions of O=[N+]([O-])[C@H]1[C@@H]2C[C@@H]21
  O=NOC1C=CC1   reaction energy -14.5 ± 0.5 kcal/mol; barrier 39.9 ± 0.5 kcal/mol
  C=C/C=C\[N+](=O)[O-]   reaction energy -24.6 ± 0.5 kcal/mol; barrier 47.2 ± 0.5 kcal/mol
  O=NO[C@H]1[C@@H]2C[C@@H]21   reaction energy 0.7 ± 0.5 kcal/mol; barrier 53.4 ± 0.5 kcal/mol  ([1,2] shift of a group)
  [O-]/[N+](O)=C/C1C=C1   reaction energy 20.2 ± 0.5 kcal/mol; barrier 64.9 ± 0.6 kcal/mol
  [O-]/[N+](O)=C1/[C@H]2C[C@@H]12   reaction energy 28.4 ± 0.5 kcal/mol; barrier 65.3 ± 0.5 kcal/mol  ([1,3] hydrogen shift)